Computed reactions and their energies (gas phase, no zero-point energy; relative to separate molecules; products apart, ions in contact; closed-shell steps only; ±0.8 kcal/mol)

**C[C@H]1S[C@@H](NN)OC(=S)N1O**
→ C[C@H]1S[C@@H](NN)N1O.O=C=S: energy change +4 kcal/mol
→ CC(S)N(O)C(=S)O/C=N/N: energy change +7 kcal/mol
→ C=CSC(NN)O/C(S)=N/O: energy change +23 kcal/mol
→ CC1SC(NN)OC(=S)[NH+]1[O-]: energy change +30 kcal/mol  ([1,2] hydrogen shift)
→ CC1=NC(=S)OC(NN)S1.O: energy change -24 kcal/mol  (loss of water)

---

**CC(=S)P1CC1.CC1(CO)OP1**
→ C[C@H](SOC[C@@]1(C)OP1)P1CC1: energy change -3 kcal/mol  (addition)

---

**C=CC(C)(/C=C(/C)ON)CC**
→ C/C=C(C)/C=C(/C)ON.C=C: energy change +19 kcal/mol  (loss of ethylene)
→ CCC1(C)C=C(C)ONCC1: energy change -18 kcal/mol

---

**C=[O+]CC1CO1**
→ C1C2C[O+]12.C=O: energy change +21 kcal/mol  (loss of formaldehyde)
→ C1=[O+]CCOC1: energy change -29 kcal/mol  ([1,4] shift of a group)
→ COCC1=[O+]C1: energy change +12 kcal/mol  ([1,4] hydrogen shift)
→ C1C[O+]2CC2O1: energy change -8 kcal/mol

---

**BrC1C=CC1.O=CCC1C=C1**
→ O=CC[C@H]1C[C@@H]1[C@H]1C=C[C@@H]1Br: energy change -53 kcal/mol  (addition)
→ BrC1=CC(OCCC2C=C2)C1: energy change -6 kcal/mol  (addition)

---

**CO/C(CCN)=C(\C)CCN**
→ C=C(C)C(CCN)OC.C=N: energy change +22 kcal/mol
→ C=C/C(OC)=C(/C)CCN.N: energy change +12 kcal/mol  (loss of ammonia)
→ CO[C@H]1[C@@H](CN)[C@@]1(C)CCN: energy change +8 kcal/mol